Computed reactions, easiest found (gas phase, no zero-point energy; reactants and products apart; closed-shell steps only; from a machine-learned potential)

product, barrier, reaction energy (eV)

Start: CBC.COC(=O)CF
COB(C)C.O=CCF	0.59 ± 0.03	-1.11 ± 0.03
CBOC(C)(CF)OC	0.98 ± 0.03	-1.38 ± 0.03
COC(=O)C(F)B(C)C.[H][H]	1.32 ± 0.03	0.04 ± 0.03
C.CBC(F)C(=O)OC	1.61 ± 0.03	-0.09 ± 0.03
C.CB(C)OC(=O)CF	2.40 ± 0.03	-2.12 ± 0.03

Start: C=C1CN[C@@H](CO)[C@@H]1C=N
C[C@@]12CN[C@@H](CO1)[C@@H]2C=N	2.79 ± 0.03	-0.32 ± 0.03
C/C(=C\C=N)C/N=C\CO	3.07 ± 0.03	0.60 ± 0.03
C[C@@]12CN[C@@H](CO)[C@@H]1C=N2	3.96 ± 0.03	0.07 ± 0.03
C=C(CC=N)C/N=C/CO	4.45 ± 0.03	0.46 ± 0.03

Start: COCCC=[N+](C)C
C[N+](C)(C)C1CCO1	3.27 ± 0.03	0.37 ± 0.02
CCOCC=[N+](C)C	4.19 ± 0.03	0.19 ± 0.02
COC(C)C=[N+](C)C	4.43 ± 0.09	0.16 ± 0.02